Calculated reactions (electronic energies, gas phase; reactants and products apart; closed-shell steps only)

O=C=C1CSC([SH:2])=[N:1]C1 → O=C=C1CSC(=[S:2])[NH:1]C1 ([1,3] hydrogen shift): broken S2–H3; formed N1–H3; ΔE -7.8 ± 0.6 kcal/mol, barrier 25.7 ± 0.6 kcal/mol

O=[C:1]=C1C[N:2]=C(S)[S:3][CH2:4]1 → O=[C:1]1C(=[CH2:4])C[N:2]1C(S)=[S:3] ([3,3] sigmatropic shift): broken S3–C4; formed C1–N2; ΔE -5.1 ± 0.6 kcal/mol, barrier 35.9 ± 0.7 kcal/mol

O=C=C1CN=[C:1]([SH:2])[S:3]C1 → O=C=C(CN=[C:1]=[S:2])C[SH:3] (rearrangement): broken C1–S3, S2–H4; formed S3–H4; ΔE 3.0 ± 0.6 kcal/mol, barrier 41.9 ± 0.6 kcal/mol

O=C=[C:1]1[CH2:2]N=C(S)[S:3][CH2:4]1 → O=C=[C:1]=[CH2:4].SC(N=[CH2:2])=[S:3] (retro-[4+2] cycloaddition): broken C1–C2, S3–C4; ΔE 55.6 ± 0.6 kcal/mol, barrier 55.5 ± 0.6 kcal/mol


CC(C)=[C:1]=[CH:2]O[CH:3]1C[CH2:4]1 → CC(C)=[C:1]1[C@H:2]2O[C@H:3]2C[CH2:4]1 (rearrangement): broken C3–C4; formed C1–C4, C2–C3; ΔE -36.5 ± 0.4 kcal/mol, barrier 55.2 ± 0.5 kcal/mol

CC(C)=[C:1]=C[O:2][CH:3]1C[CH2:4]1 → C1[CH:3]=[CH:4]1.CC(C)=[CH:1]C=[O:2] (fragmentation): broken O2–C3, C4–H5; formed C1–H5; ΔE 17.6 ± 0.4 kcal/mol, barrier 57.0 ± 0.4 kcal/mol

C[C:1](C)=C=[CH:2][O:3][CH:4]1CC1 → C1C[C:4]1=[O:3].C[CH:1](C)C#[CH:2] (fragmentation): broken C2–O3, C4–H5; formed C1–H5; ΔE 19.9 ± 0.4 kcal/mol, barrier 59.4 ± 0.4 kcal/mol

CC(=C=[CH:2][O:3]C1CC1)[CH3:1] → C1CC1[OH:3].CC(C#[CH:2])=[CH2:1] (fragmentation): broken C1–H4, C2–O3; formed O3–H4; ΔE 17.4 ± 0.4 kcal/mol, barrier 71.3 ± 0.4 kcal/mol

CC(C)=C=CO[CH:1]1[CH2:2][CH2:3]1 → CC(C)=C=CO[CH2:1][CH:3]=[CH2:2] (rearrangement): broken C1–C2, C3–H4; formed C1–H4; ΔE -6.0 ± 0.4 kcal/mol, barrier 75.9 ± 0.5 kcal/mol


C=[C:1]=N[CH2:2]S.CC/[N:3]=[CH:4]/ON → C=[C:1](/N=[CH:2]\S)[N:3](CC)[CH2:4]ON (addition): broken C2–H5; formed C1–N3, H5–C4; ΔE -25.4 ± 0.8 kcal/mol, barrier 25.9 ± 0.8 kcal/mol

C[CH2:3]/N=[CH:4]/ON.SCN=[C:2]=[CH2:1] → C/[CH:3]=N/[CH:4](ON)/[C:2](=N\CS)[CH3:1] (addition): broken C3–H5; formed C1–H5, C2–C4; ΔE -28.9 ± 0.8 kcal/mol, barrier 45.9 ± 0.8 kcal/mol